Computed reactions, easiest found (gas phase, no zero-point energy; products apart; closed-shell steps only; from a machine-learned potential)

product, barrier, reaction energy (eV)

From C/N=C\SN
C/N=C\[NH2+][S-]	2.04 ± 0.02	1.05 ± 0.02
C=NC=S.N	2.45 ± 0.02	0.43 ± 0.02

From N=C1C[C@@H](C(=O)Cl)[C@@H]1CO
N[C@H]1C[C@@H](C(=O)Cl)[C@@H]1C=O	2.53 ± 0.03	-0.12 ± 0.03
C=CC(=O)Cl.N=C=CCO	2.57 ± 0.03	1.46 ± 0.03
NC1=C(CO)C(C(=O)Cl)C1	2.74 ± 0.03	0.20 ± 0.03
N=C1C/C(=C(\O)Cl)C1CO	3.58 ± 0.03	0.90 ± 0.03
C=O.CC(C=C=N)C(=O)Cl	3.65 ± 0.03	1.23 ± 0.03
C[C@@H](C(=O)Cl)[C@@H](C#N)CO	3.69 ± 0.03	-0.76 ± 0.03
N#CCC(CCO)C(=O)Cl	3.78 ± 0.03	-0.73 ± 0.03
C=O.N=C1CC(C(=O)Cl)C1	4.19 ± 0.03	1.01 ± 0.03

From CC(C)C1(SS)CCO1
CC(C)C1(S)CCOS1	2.34 ± 0.03	0.08 ± 0.03
C=C(SS)C(C)C.C=O	2.57 ± 0.03	0.66 ± 0.03
C=C.CC(C)C(=O)SS	2.73 ± 0.03	0.05 ± 0.03
CC(C)C(=S)CCOS	2.97 ± 0.09	0.63 ± 0.03
CC(C)/C(=C/CO)SS	4.01 ± 0.03	-0.16 ± 0.03

From C=C(C=C(C)C)C(N)=S
C=C(C)/C=C(\C)C(N)=S	1.63 ± 0.03	0.02 ± 0.03
CC1(C)C=C(C(N)=S)C1	1.88 ± 0.03	0.27 ± 0.03
C=C1CC(C)(C)NC1=S	2.86 ± 0.09	-0.70 ± 0.03